Computed activation energies (gas phase, electronic energies; ±2 kcal/mol)

product, barrier (kcal/mol)

Reactions of CC(C)C(C)(CS)N=O
CC(C)C1(C)CS[NH+]1[O-]	24
CC(C)C(CS)CN=O	83
CC(C)CC(C)(S)N=O	90